Computed reactions, easiest found (gas phase, electronic energies; reactants and products apart; from a machine-learned potential, ±3 kJ/mol)

reaction, reaction energy, barrier (kJ/mol)
CN=[N+]=[N-].N#C/C=C\OC(F)(F)F -> CN1N=N[C@H](C#N)[C@@H]1OC(F)(F)F | -106 | 79
CN=[N+]=[N-].N#C/C=C\OC(F)(F)F -> CN1N=N[C@H](OC(F)(F)F)[C@@H]1C#N | -91 | 87
C#N.N#C/C=C/B(O)O -> OB(O)C1C=C=NC=N1 | +140 | 198
C#N.N#C/C=C/B(O)O -> N=CN=C=C=CB(O)O | +127 | 225
C#N.N#C/C=C/B(O)O -> N#CC(C=C=N)B(O)O | -3 | 258
C#N.N#C/C=C/B(O)O -> C=NN=C=C=CB(O)O | +212 | 318
C#N.N#C/C=C/B(O)O -> N#CN=C=CCB(O)O | +48 | 340
COC(=O)/C=C\C#N.c1cc[nH]c1 -> CO/C(O)=C/C(C#N)c1ccc[nH]1 | -13 | 140
COC(=O)/C=C\C#N.c1cc[nH]c1 -> COC(=O)/C=C(\C#N)C1C=CCN1 | +6 | 228
COC(=O)/C=C\C#N.c1cc[nH]c1 -> COC(=O)C(C=C=N)n1cccc1 | +30 | 240
COC(=O)/C=C\C#N.c1cc[nH]c1 -> CO/C(=C/CC#N)Oc1cc[nH]c1 | +49 | 307
CCC(=C=O)N(C)OC -> C=O.CC/C(C=O)=N/C | -110 | 102
CCC(=C=O)N(C)OC -> CC/C(=N/C)C(=O)OC | -257 | 126
CCC(=C=O)N(C)OC -> C=[N+](OC)/C(=C/[O-])CC | +52 | 148
CCC(=C=O)N(C)OC -> CC/C(=N\OC)C(C)=O | -134 | 265